Calculated relative energies of isomers, kJ/mol (gas phase, no zero-point energy; best shapes found; ±3 kJ/mol)

CC1=C=CC(=O)NCC1=O < CC(=C=C=C=O)C(=O)CN < C=C(C(=O)CN)C1=CC1=O < CC(=C=C=C=O)/C(O)=C\N < Cc1c#cc(=O)oc1CN < NC/C(O)=C1/CC1=C=C=O
0, 92, 126, 151, 168, 219

CC#C/C(C)=N/C#N < C=C(C#CC)N=C=N < C=C=C=C(C)NC#N
0, 39, 62

CC(=[OH+])O[B-](F)(F)F < OC(F)COB(F)F < OC(CF)OB(F)F < OC1C[O+]1[B-](F)(F)F
0, 140, 157, 196

CC/C(C)=C(/O)O[SiH2]F < C[C@H]1[C@@H](C)C(O)(O)[Si@H]1F < C/C=C(/C)C(O)(O)[SiH2]F
0, 111, 140